Isomers, calculated energies in kcal/mol (gas phase, electronic energies; best shapes found; machine-learned potential)

| isomer | energy |
|---|---|
| CCOSC=C=CF | 0 |
| C#CC(F)SOCC | 0 |
| FC1[C-]2CCCO[S+]21 | 12 ± 1 |

| isomer | energy |
|---|---|
| C[C@H]1PCC(=O)[C@@H]1C | 0 |
| C=C(O)/P=C(\C)CC | 32 ± 1 |
| CCC(C)P1CC1=O | 33 ± 1 |

| isomer | energy |
|---|---|
| COC1(C)CN=C(C)C1=N | 0 |
| C=C1NCC(C)(OC)C1=N | 9 ± 1 |
| C=C(C#N)NCC(C)OC | 10 ± 1 |
| C=CNCC(C)(C#N)OC | 14 ± 1 |

| isomer | energy |
|---|---|
| C=C=C=CC(C#N)C=C(C)C | 0 |
| C=C=C1CC2=CC(C)(C)C2=N1 | 14 ± 2 |
| C=C=C1CC(C=C(C)C)=C=N1 | 47 ± 2 |

| isomer | energy |
|---|---|
| CCCC1(S)OCCC1=S | 0 |
| CC/C=C(\S)C(=S)CCO | 10 ± 1 |
| CCCC(=S)C(=S)CCO | 10 ± 1 |
| CC/C=C(/S)C(=S)CCO | 13 ± 1 |

| isomer | energy |
|---|---|
| CCC1(C)CC=NC1 | 0 |
| C=C1CC(CC)CN1 | 4 ± 1 |
| C[C@H]1C[C]NC[C@@H]1C | 34 ± 1 |
| CCC1CC[C]NC1 | 36 ± 1 |
| C#CNCC(C)CC | 41 ± 1 |